Loss of methanol: 6 computed examples (electronic energies, gas phase; products apart; closed-shell steps only; ±3 kJ/mol)

barrier, reaction energy in kJ/mol
CO[C@@H](C)[C@@]1(Cl)O[C@H]1Cl | C=C[C@@]1(Cl)O[C@H]1Cl.CO | 310 | 84
CCNCOC | C=NCC.CO | 250 | 66
C=C(F)C(C)(OC)C(C)C | C=C(F)C(C)=C(C)C.CO | 302 | 60
COC(C)(N)COCBr | C/C(N)=C/OCBr.CO | 239 | 86
C=CC(=O)/C(=N\O)C(O)OC | C=CC(=O)/C(C=O)=N\O.CO | 230 | 67
CO[C@@]1(N)CC[C@@H](Cl)C1 | CO.N=C1CCC(Cl)C1 | 242 | 60